Calculated reaction path (gas phase, electronic energies; machine-learned potential, ±2 kJ/mol)

CC[SiH](NC)C(S)=C=C=S → CC[Si@]1(NC)C(=C=S)[C@H]1S

21
reactant, positions in Å
C -0.6 2.6 0.8
C 0.5 1.6 0.4
Si -0.3 -0.0 -0.2
N -1.1 -0.8 1.1
C -2.1 -1.8 1.0
C 1.1 -1.1 -0.9
S 1.3 -2.7 -0.2
C 1.9 -0.6 -1.8
C 2.6 0.0 -2.7
S 3.4 0.7 -3.8
H -0.1 3.6 1.1
H -1.3 2.9 0.0
H -1.2 2.3 1.7
H 1.1 2.0 -0.4
H 1.2 1.4 1.2
H -1.3 0.1 -1.3
H -0.7 -0.7 2.1
H -1.7 -2.8 1.1
H -2.6 -1.7 -0.0
H -2.9 -1.7 1.7
H 2.3 -3.1 -0.9

21
transition state, 216 kJ/mol above the reactant
C -0.2 2.6 0.8
C 0.8 1.5 0.4
Si 0.1 -0.2 0.2
N -1.2 -0.6 1.2
C -2.0 -1.8 1.2
C 0.9 -1.3 -0.9
S 0.5 -3.1 -0.9
C 1.9 -0.8 -1.7
C 2.3 0.3 -2.3
S 2.8 1.6 -3.1
H 0.3 3.6 0.9
H -1.1 2.7 0.1
H -0.7 2.4 1.8
H 1.2 1.8 -0.6
H 1.6 1.5 1.0
H -0.3 -0.7 -1.4
H -1.5 0.2 1.8
H -1.7 -2.5 1.9
H -2.0 -2.2 0.2
H -3.0 -1.5 1.4
H 0.9 -3.3 -2.2

21
product, 4 kJ/mol relative to the reactant
C -1.6 2.5 0.5
C -0.2 2.1 0.0
Si 0.1 0.3 -0.0
N -0.1 -0.5 1.5
C 0.2 -1.8 1.8
C -0.2 -0.6 -1.6
S -0.9 -2.3 -1.7
C 1.3 -0.4 -1.2
C 2.4 -0.9 -1.7
S 3.8 -1.5 -2.2
H -1.7 3.5 0.5
H -2.3 2.0 -0.1
H -1.8 2.1 1.5
H 0.0 2.5 -0.9
H 0.6 2.5 0.7
H -0.5 -0.0 -2.5
H -0.3 0.1 2.2
H 1.1 -1.9 2.5
H 0.5 -2.4 1.0
H -0.6 -2.3 2.3
H -0.2 -2.7 -2.7

Changing bonds at start, saddle and product (Å; atoms numbered as listed): Si3–H16 1.48, 1.72, 2.54; Si3–C8 2.82, 2.70, 1.81; C6–H16 2.70, 1.36, 1.09


N/C=C(/F)PF → F.N=CC(F)=P (loss of hydrogen fluoride)

10
reactant, positions in Å
N -1.0 -0.6 -0.7
C -0.2 -1.0 0.3
C 0.9 -0.3 0.7
F 1.6 -0.7 1.7
P 1.5 1.3 -0.0
F 0.2 2.3 0.2
H -1.9 -1.1 -0.7
H -1.1 0.4 -0.9
H -0.4 -1.9 0.8
H 1.1 0.9 -1.3

10
transition state, 157 kJ/mol above the reactant
N -1.0 -0.4 -0.5
C -0.1 -1.0 0.3
C 1.0 -0.3 0.7
F 1.5 -0.7 1.9
P 1.6 1.1 -0.1
F -0.5 2.0 -0.3
H -1.8 -0.9 -0.8
H -0.9 0.8 -0.5
H -0.3 -2.0 0.7
H 1.1 0.7 -1.4

10
product, 85 kJ/mol relative to the reactant
N -1.0 -0.5 -0.3
C -0.1 -1.0 0.5
C 1.2 -0.3 0.8
F 1.9 -1.1 1.7
P 2.0 1.1 0.2
F -1.2 1.8 -1.7
H -1.8 -1.1 -0.4
H -1.1 1.0 -1.2
H -0.2 -1.9 1.0
H 0.9 1.4 -0.6

Changing bonds at start, saddle and product (Å; atoms numbered as listed): N1–H8 1.01, 1.24, 1.71; P5–F6 1.62, 2.22, 3.76; F6–H8 2.56, 1.18, 0.95